Calculated reaction energies (electronic energies, gas phase; products apart, ions in contact; ±0.03 eV)

reactant: CC(=C=N)NC1=CNO1
product: CC(=C=N)NC(=O)C=N
reaction energy: -3.41 eV

reactant: CC(=C=N)NC1=CNO1
product: CC(=C=N)/[NH+]=C1/C[N-]O1
reaction energy: +1.26 eV

reactant: CCO[C@H](C)[C@@H](Br)NN
product: CCOC(C)/C=[NH+]/N.[Br-]
reaction energy: +0.37 eV

reactant: CCO[C@H](C)[C@@H](Br)NN
product: Br.CCO/C(C)=C\NN
reaction energy: +1.00 eV

reactant: CCO[C@H](C)[C@@H](Br)NN
product: C=CC(Br)NN.CCO
reaction energy: +0.90 eV

reactant: CCO[C@H](C)[C@@H](Br)NN
product: CCOC(C)[C-](Br)[NH2+]N
reaction energy: +2.24 eV

reactant: CC(C)N1CC(SS)=C1CCl
product: C=C(SS)/C(CCl)=N/C(C)C
reaction energy: -0.59 eV

reactant: CC(C)N1CC(SS)=C1CCl
product: C=CC.SSC1CN=C1CCl
reaction energy: +0.75 eV

reactant: CC(C)N1CC(SS)=C1CCl
product: CC(C)N1CC(=S=S)C1CCl
reaction energy: +0.22 eV

reactant: CC(C)N1CC(SS)=C1CCl
product: CC(C)/N=C(\CCl)C(=S)CS
reaction energy: -0.59 eV

reactant: CC(C)N1CC(SS)=C1CCl
product: C=CC.SSC1=C(CCl)NC1
reaction energy: +0.99 eV